Calculated reactions, lowest barriers found (gas phase, electronic energies; products apart; closed-shell steps only; machine-learned potential)

reaction, barrier, reaction energy (kcal/mol)
C[C@H]1CN=C[C@@H]1CCN>>C[C@H]1CN[C@H]2NCC[C@@H]21,72.1 ± 0.6,6.2 ± 0.6
C[C@H]1CN=C[C@@H]1CCN>>C=C[C@H]1C=NC[C@@H]1C.N,72.2 ± 0.6,13.7 ± 0.6
C[C@H]1CN=C[C@@H]1CCN>>C=NCC(C)/C=C/CN,83.3 ± 2.1,22.0 ± 0.6
C[C@H]1CN=C[C@@H]1CCN>>C=NC/C(=C\C)CCN,93.7 ± 0.6,21.8 ± 0.6